Isomers, calculated energies in eV (electronic energies, gas phase; best shapes found; machine-learned potential)

isomer,energy
C=C(O)NS,0.00
CC(=S)NO,0.38 ± 0.02
C/C(S)=N/O,0.40 ± 0.02
C/C(S)=[NH+]\[O-],1.03 ± 0.02
C=C(S)NO,1.19 ± 0.02
CC1(S)NO1,1.36 ± 0.02
C=C([S-])[NH2+]O,1.84 ± 0.02
C=C([SH2+])[N-]O,3.84 ± 0.02

---

isomer,energy
CSC1=C=C(F)CCN1,0.00
C/C=N/C(=C=CF)SC,0.05 ± 0.03
C=NC(=C=C(C)F)SC,0.13 ± 0.03
CC/N=C(\C#CF)SC,0.65 ± 0.03

---

isomer,energy
S=C1OC12C=NCC2,0.00
O=C/N=C\CC=C=S,0.01 ± 0.02
S=C=C1CCN=CO1,0.04 ± 0.02
C=NC1OC(=C)C1=S,0.70 ± 0.02

---

isomer,energy
CO[Si@H](C)[C@](C)([SiH3])S,0.00
CO[Si@](C)([SiH3])[C@@H](C)S,0.08 ± 0.02
CO[C@](C)([SiH3])[Si@@H](C)S,0.93 ± 0.02
CO[C@@](C)(S)[Si@H](C)[SiH3],1.74 ± 0.02

---

isomer,energy
COC[C@@]1(N)BOCC[C@H]1C,0.00
C=C(C)C(N)(BOC)COC,0.86 ± 0.03
COBC1(COC)NC1(C)C,0.99 ± 0.03

---

isomer,energy
CC1=NC(CO)=C=C[SiH2]1,0.00
CC1=NC(C#CCO)[SiH2]1,0.31 ± 0.03
C=C1NC(C#CCO)[SiH2]1,0.55 ± 0.03
CC(=[SiH2])/N=C/C#CCO,1.24 ± 0.03
C[C@@H]1[SiH2][C@H]2C(=C=CO)N12,1.28 ± 0.03
C[C@@]12N[C@@H](C#CCO1)[SiH2]2,1.30 ± 0.03